Easiest reactions found, calculated (gas phase, electronic energies; products apart; closed-shell steps only)

Start: FC(F)(F)C1C[CH+]C1
* [CH2+][C@@H]1C[C@@H]1C(F)(F)F, reaction energy -12.4 ± 0.6 kcal/mol   barrier 4.5 ± 0.6 kcal/mol

Start: C=C(CN)C(O)OBr
* C=C(C=O)CN.OBr, reaction energy 13.8 ± 0.6 kcal/mol   barrier 46.0 ± 0.6 kcal/mol
* Br.C=C(CN)OC=O, reaction energy -23.4 ± 0.6 kcal/mol   barrier 46.5 ± 2.1 kcal/mol  (loss of hydrogen bromide)
* C=C(CNBr)C(O)O, reaction energy -12.1 ± 0.6 kcal/mol   barrier 48.4 ± 2.1 kcal/mol
* C[C@@]1(CN)O[C@H]1OBr, reaction energy 13.5 ± 0.6 kcal/mol   barrier 67.8 ± 0.6 kcal/mol

Start: CC(CN)(CO)ON
* C=C(CN)CO.NO, reaction energy 22.7 ± 0.6 kcal/mol   barrier 68.0 ± 0.6 kcal/mol
* CC(O)(CN)CON, reaction energy 1.4 ± 0.6 kcal/mol   barrier 83.6 ± 0.6 kcal/mol
* C=N.CC(CO)ON, reaction energy 26.9 ± 0.6 kcal/mol   barrier 111.8 ± 0.6 kcal/mol

Start: CN=C=C1NC1F
* CN=C=[C-]/[NH+]=C/F, reaction energy 20.4 ± 0.5 kcal/mol   barrier 43.3 ± 0.5 kcal/mol  (ring opening)
* CN=C=C1C=N1.F, reaction energy 23.1 ± 0.5 kcal/mol   barrier 59.8 ± 0.5 kcal/mol  (loss of hydrogen fluoride)
* C=NC#CC(N)F, reaction energy -18.8 ± 0.5 kcal/mol   barrier 62.0 ± 0.5 kcal/mol
* CN=C=CN[C]F, reaction energy 0.6 ± 0.5 kcal/mol   barrier 64.5 ± 0.5 kcal/mol

Start: COC1=C(C)[SiH](C=C=O)CO1
* COC(=O)/C(C)=[Si](\C)C=C=O, reaction energy -8.0 ± 0.8 kcal/mol   barrier 63.5 ± 0.8 kcal/mol
* C=C=O.COC1=[O+]C[Si-]=C1C, reaction energy 44.0 ± 0.8 kcal/mol   barrier 69.9 ± 0.8 kcal/mol  (loss of ketene)
* C=C1[Si@@H]2CO[C@@]1(OC)C(=O)C2, reaction energy 14.7 ± 0.8 kcal/mol   barrier 83.9 ± 0.8 kcal/mol
* CO/C=C(\C)[SiH](C=O)C=C=O, reaction energy 13.6 ± 0.8 kcal/mol   barrier 94.3 ± 2.1 kcal/mol

Start: C/C(O)=C(\C)C(O)F
* C/C(O)=C(\C)C=O.F, reaction energy -1.4 ± 0.6 kcal/mol   barrier 39.1 ± 0.6 kcal/mol  (loss of hydrogen fluoride)
* CC(=O)[C@@H](C)[C@@H](O)F, reaction energy -10.4 ± 0.6 kcal/mol   barrier 51.8 ± 0.6 kcal/mol
* C.CC(=C=O)C(O)F, reaction energy 17.7 ± 0.6 kcal/mol   barrier 90.8 ± 0.6 kcal/mol  (loss of methane)